Computed reactions, easiest found (gas phase, electronic energies; reactants and products apart; closed-shell steps only; machine-learned potential, ±3 kJ/mol)

**CC(O)C#N.S=C[C@@]12C[C@@H]1S2**
  CC(O)=C=NSC[C@@]12C[C@@H]1S2   energy change 68 kJ/mol, Ea = 155 kJ/mol  (addition)
  C[C@H](C#N)OSC[C@@]12C[C@@H]1S2   energy change -4 kJ/mol, Ea = 220 kJ/mol  (addition)

**CCC(C[SiH2]C)C(C)=N**
  CCC1C[SiH2]NC1(C)C   energy change -88 kJ/mol, Ea = 268 kJ/mol
  C=[SiH]C.CC/C=C(\C)N   energy change 191 kJ/mol, Ea = 291 kJ/mol
  C=C(N)C(CC)C[SiH2]C   energy change 12 kJ/mol, Ea = 380 kJ/mol  ([1,3] hydrogen shift)
  C.CCC(C#N)C[SiH2]C   energy change 13 kJ/mol, Ea = 412 kJ/mol  (loss of methane)

**CC(=O)OCC=C=N**
  C=CC#N.CC(=O)O   energy change -44 kJ/mol, Ea = 116 kJ/mol  (loss of acetic acid)
  C=CC(=N)OC(C)=O   energy change -49 kJ/mol, Ea = 138 kJ/mol  ([3,3] sigmatropic shift)
  C[C@@]12OC[C@@H]1C(=N)O2   energy change 63 kJ/mol, Ea = 214 kJ/mol
  C=C1OCCC(=N)O1   energy change 11 kJ/mol, Ea = 280 kJ/mol
  CC(=O)OCC#CN   energy change 57 kJ/mol, Ea = 375 kJ/mol